Computed barriers and reaction energies (electronic energies, gas phase; reactants and products apart; closed-shell steps only; from a machine-learned potential, ±0.7 kcal/mol)

reactant: COC(OC)[OH:1].NC(C#[CH:2])=[C:3]=O
product: COC(OC)[O:1][C:3](=O)C(N)=C=[CH2:2]
bonds: broken O1–H4; formed O1–C3, H4–C2
barrier: 26.6 kcal/mol
reaction energy: -43.8 kcal/mol

reactant: C#C[C:2](N)=[C:3]=O.COC(OC)[OH:1]
product: C#C[CH:2](N)[C:3](=O)[O:1]C(OC)OC
bonds: broken O1–H4; formed O1–C3, H4–C2
barrier: 39.9 kcal/mol
reaction energy: -36.2 kcal/mol

reactant: CC1=C[CH2:1][N:2]1C(=O)ON=S
product: C/C(C=[CH2:1])=[N:2]\C(=O)ON=S
bonds: broken C1–N2
barrier: 36.0 kcal/mol
reaction energy: -11.1 kcal/mol

reactant: CC1=C[CH2:1][N:2]1C(=O)ON=S
product: C/C(C=[CH2:1])=[N:2]/C(=O)ON=S
bonds: broken C1–N2
barrier: 40.5 kcal/mol
reaction energy: -10.7 kcal/mol

reactant: S=NOC([N:3]1CC=[C:2]1[CH3:1])=[O:4]
product: S=NO/C(=[N:3]/CC=[C:2]=[CH2:1])[OH:4]
bonds: broken C1–H5, C2–N3; formed O4–H5
barrier: 72.2 kcal/mol
reaction energy: 23.5 kcal/mol

reactant: CC1=[CH:1]C[N:2]1[C:3](=O)ON=S
product: CC1=[N:2]C[CH:1]1[C:3](=O)ON=S
bonds: broken N2–C3; formed C1–C3
barrier: 90.7 kcal/mol
reaction energy: -1.2 kcal/mol

reactant: CCC[CH:1]([CH3:2])[N:3](C)CP
product: CCC[CH:1]=[CH2:2].C[NH:3]CP
bonds: broken C1–N3, C2–H4; formed N3–H4
barrier: 69.4 kcal/mol
reaction energy: 19.0 kcal/mol